Loss of carbon monoxide, calculated barrier and reaction energy (gas phase, no zero-point energy; products apart; closed-shell steps only; from a machine-learned potential, ±0.6 kcal/mol)

(barrier, reaction energy; kcal/mol)
O=C(F)B1CCCN1>>FB1CCCN1.[C-]#[O+]  18.0  -23.0
C=C(N)BC(=O)N(C)CCF>>C=C(N)BN(C)CCF.[C-]#[O+]  19.8  -12.9
C=C(N)SC=O>>CC(N)=S.[C-]#[O+]  28.1  -12.3
C[C@H]1O[C@H]1SC=O>>CC(O)C=S.[C-]#[O+]  38.5  -9.5
CN1CN1C(=O)C(=O)F>>CN1CN1C(=O)F.[C-]#[O+]  44.4  5.0
CN1C(=O)CCC(=O)C1O>>CCC(=O)N(C)C=O.[C-]#[O+]  76.8  3.0